Computed activation energies (gas phase, electronic energies; relative to separate molecules)

**C=CC([SiH3])CC(=C)C**
* C=C1CCCC([SiH3])C1, barrier 45.2 ± 0.6 kcal/mol
* C=C(C)C[C@@H]1[SiH2][C@@H]1C, barrier 54.2 ± 0.6 kcal/mol
* C=C(C)C.C=C=C[SiH3], barrier 64.4 ± 0.6 kcal/mol
* C=CC1CC(C)(C)[SiH2]1, barrier 73.1 ± 0.6 kcal/mol

* * *

**C#CSNC.CC(F)C(O)=S**
* C=C(SNC)SC(=O)C(C)F, barrier 24.2 ± 0.8 kcal/mol  (addition)
* C=C(SNC)S/C(O)=C(\C)F, barrier 31.0 ± 0.8 kcal/mol  (addition)
* C=C(OC(=S)C(C)F)SNC, barrier 31.6 ± 0.8 kcal/mol  (addition)
* C=C(SNC)S/C(O)=C(/C)F, barrier 38.1 ± 0.8 kcal/mol  (addition)
* CNSC1=CS[C@@]1(O)[C@H](C)F, barrier 45.6 ± 2.2 kcal/mol  ([2+2] cycloaddition)

* * *

**C/C=C(\NS)C(C)(C)O**
* CC/C(=[NH+]\[S-])C(C)(C)O, barrier 28.3 ± 0.7 kcal/mol  ([1,4] hydrogen shift)
* C=CC(=N)C(C)(C)O.S, barrier 44.7 ± 2.1 kcal/mol  (loss of hydrogen sulfide)
* CCC1(NS)OC1(C)C, barrier 54.3 ± 0.6 kcal/mol
* CC/C(=[NH+]/[S-])C(C)(C)O, barrier 57.3 ± 0.7 kcal/mol  ([1,4] hydrogen shift)
* C=C(C)/C(=C/C)NS.O, barrier 71.5 ± 0.7 kcal/mol  (loss of water)

* * *

**C=N/C(C)=C(\O)C=O**
* C=[NH+]/C(C)=C(\[O-])C=O, barrier 16.6 ± 0.6 kcal/mol  ([1,4] hydrogen shift)
* C=N[C@@]1(C)C(=O)[C@H]1O, barrier 36.9 ± 0.6 kcal/mol
* C=NC(=C)/C(O)=C\O, barrier 41.1 ± 0.6 kcal/mol  ([1,5] hydrogen shift)
* CC1=NCC1(O)C=O, barrier 48.8 ± 0.6 kcal/mol  (ring closure (ring of 4))

* * *

**Cl[C@@H]1CN[C@H]1Cl**
* Cl.ClC1C=NC1, barrier 30.5 ± 0.4 kcal/mol  (loss of hydrogen chloride)
* Cl.ClC1=CNC1, barrier 37.1 ± 0.5 kcal/mol  (loss of hydrogen chloride)
* ClC(Cl)C1CN1, barrier 69.9 ± 0.4 kcal/mol
* ClC[C@@H]1N[C@H]1Cl, barrier 70.9 ± 0.4 kcal/mol
* Cl.ClC1C=CN1, barrier 72.0 ± 0.4 kcal/mol  (loss of hydrogen chloride)
* Cl.ClC1=CCN1, barrier 74.2 ± 0.4 kcal/mol  (loss of hydrogen chloride)

* * *

**CNCSCF**
* C=NC.FCS, barrier 41.1 ± 0.4 kcal/mol
* CNC.FC=S, barrier 52.8 ± 0.4 kcal/mol  (loss of dimethylamine)
* C[NH+](CF)C[S-], barrier 66.7 ± 0.5 kcal/mol  ([1,3] shift of a group)

* * *

**C=C(O)CC(=O)F**
* C=C1CC(=O)O1.F, barrier 49.1 ± 0.5 kcal/mol  (loss of hydrogen fluoride)
* O=C1CC(O)(F)C1, barrier 54.8 ± 0.5 kcal/mol
* CC(=O)CC(=O)F, barrier 60.4 ± 0.5 kcal/mol  ([1,3] hydrogen shift)
* C=C1CC(O)(F)O1, barrier 60.4 ± 0.5 kcal/mol
* C=C(O)C=C=O.F, barrier 63.2 ± 0.5 kcal/mol  (loss of hydrogen fluoride)
* C=C=O.CC(=O)F, barrier 92.0 ± 0.5 kcal/mol  (loss of ketene)
* C=C(O)CF.[C-]#[O+], barrier 93.6 ± 0.5 kcal/mol  (loss of carbon monoxide)

* * *

**C=N[Si@@H](C)[C@@H](C)Cl**
* C=N[C@@H](C)[Si@@H](C)Cl, barrier 46.0 ± 0.5 kcal/mol
* C=C[SiH](C)N=C.Cl, barrier 55.4 ± 0.5 kcal/mol  (loss of hydrogen chloride)
* C=N[SiH](Cl)C(C)C, barrier 55.5 ± 0.5 kcal/mol
* C/N=[SiH]\C.C=CCl, barrier 65.0 ± 0.5 kcal/mol
* C#N.C[SiH2]C(C)Cl, barrier 73.0 ± 0.5 kcal/mol  (loss of hydrogen cyanide)
* C=N/[Si](C)=C\C.Cl, barrier 76.4 ± 2.1 kcal/mol  (loss of hydrogen chloride)

* * *

**CCC(SN)C(=O)Cl**
* CCC1SNC1=O.Cl, barrier 28.8 ± 0.6 kcal/mol  (loss of hydrogen chloride)
* CCC(=C=O)SN.Cl, barrier 38.9 ± 0.6 kcal/mol  (loss of hydrogen chloride)
* CCC(=S)C(=O)Cl.N, barrier 46.6 ± 0.6 kcal/mol  (loss of ammonia)
* CC[C@@H]1SN[C@]1(O)Cl, barrier 52.7 ± 0.6 kcal/mol
* C=C.NS/C=C(/O)Cl, barrier 65.3 ± 0.6 kcal/mol  (loss of ethylene)
* CC/C(SN)=C(/O)Cl, barrier 72.4 ± 0.6 kcal/mol  ([1,3] hydrogen shift)

* * *

**C=C(O)COCO**
* C=C(O)CO.C=O, barrier 49.8 ± 0.3 kcal/mol  (loss of formaldehyde)
* CC1(O)COCO1, barrier 50.0 ± 0.3 kcal/mol
* C=C(C)O.O=CO, barrier 50.5 ± 0.3 kcal/mol  (loss of formic acid)
* CC(=O)COCO, barrier 63.9 ± 0.3 kcal/mol  ([1,3] hydrogen shift)
* C=C(O)COC=O.[H][H], barrier 80.6 ± 0.3 kcal/mol  (loss of hydrogen)
* OC1COCOC1, barrier 84.8 ± 0.3 kcal/mol
* C=C=COCO.O, barrier 89.2 ± 0.3 kcal/mol  (loss of water)
* C=C=O.COCO, barrier 96.5 ± 0.3 kcal/mol  (loss of ketene)

* * *

**C=C/C(C)=C(/O)NC**
* C/C=C(C)\C(O)=N\C, barrier 26.8 ± 0.6 kcal/mol  ([1,5] hydrogen shift)
* C=C/C(C)=C(/[O-])[NH2+]C, barrier 34.0 ± 0.6 kcal/mol  ([1,3] hydrogen shift)
* CNC1(O)CC=C1C, barrier 45.4 ± 0.6 kcal/mol  (ring closure (ring of 4))
* C=CC(C)/C(O)=N/C, barrier 59.9 ± 0.6 kcal/mol  ([1,3] hydrogen shift)
* C=CC(C)=C=NC.O, barrier 62.4 ± 0.6 kcal/mol  (loss of water)
* CC/C=C(/C)C(=N)O, barrier 63.2 ± 0.6 kcal/mol  ([1,5] shift of a group)
* C=[NH+][C-](O)/C(C)=C/C, barrier 65.6 ± 2.1 kcal/mol  ([1,6] hydrogen shift)

* * *

**C=C(C)C(C)=C=CO**
* CC1=C(C=O)C1(C)C, barrier 43.0 ± 0.3 kcal/mol
* C=C(C)/C(C)=C\C=O, barrier 48.9 ± 0.3 kcal/mol  ([1,3] hydrogen shift)
* C#C/C(C)=C(/C)CO, barrier 73.5 ± 0.3 kcal/mol  ([1,5] shift of a group)
* C.C=C(C)C#CC=O, barrier 84.6 ± 0.3 kcal/mol  (loss of methane)